[3,3] sigmatropic shift: 6 computed examples (gas phase, no zero-point energy; closed-shell steps only; ±3 kJ/mol)

barrier, reaction energy in kJ/mol
- C#COC/C(N)=C\O → C=C(N)C(O)C=C=O: 76, -179
- C#COC(O)C(C)=C=S → C/C(=C/O)C(=S)C=C=O: 79, -213
- C/C=C(\C(=O)OC#N)C(C)C → CC(C)C(=C=O)C(C)N=C=O: 89, -40
- C=C(O)C1(CC)NC1=O → CCC1=C(O)COC1=N: 169, -136
- C=CC(=C)CSC=O → C=CC(=C)COC=S: 185, 50
- C/C=C1\CSN(C=O)C1Br → CC1OC=NSC/C1=C\Br: 231, 65